Easiest reactions found, calculated (gas phase, electronic energies; products apart; closed-shell steps only; from a machine-learned potential)

Reactant: OC(F)C=S
Product: O=C(F)CS
Barrier: 167 ± 2 kJ/mol
Reaction energy: -83 ± 1 kJ/mol

Reactant: OC(F)C=S
Product: F.O=CC=S
Barrier: 198 ± 1 kJ/mol
Reaction energy: +44 ± 1 kJ/mol

Reactant: OC(F)C=S
Product: F[C@H]1O[C@H]1S
Barrier: 206 ± 2 kJ/mol
Reaction energy: +65 ± 1 kJ/mol

Reactant: OC(F)C=S
Product: O[C@H]1S[C@@H]1F
Barrier: 210 ± 1 kJ/mol
Reaction energy: +25 ± 1 kJ/mol

Reactant: OC(F)C=S
Product: O/C=C\SF
Barrier: 251 ± 1 kJ/mol
Reaction energy: +49 ± 1 kJ/mol

Reactant: OC(F)C=S
Product: F.OC=C=S
Barrier: 298 ± 2 kJ/mol
Reaction energy: +110 ± 1 kJ/mol

Reactant: O=C1ONC1=S
Product: N=C1SOC1=O
Barrier: 104 ± 9 kJ/mol
Reaction energy: -110 ± 2 kJ/mol

Reactant: C[N+](C)(/C=C/C1CC1)[C-](Cl)Cl
Product: CN(C)[C]Cl.Cl/C=C/C1CC1
Barrier: 250 ± 3 kJ/mol
Reaction energy: -40 ± 3 kJ/mol

Reactant: C[N+](C)(/C=C/C1CC1)[C-](Cl)Cl
Product: C=C(C)/C=C/[N+](C)(C)[C-](Cl)Cl
Barrier: 299 ± 9 kJ/mol
Reaction energy: -51 ± 3 kJ/mol

Reactant: C=C1CC(=O)C(=O)C(S)S1
Product: CC(=S)CC(=O)C(=O)C=S
Barrier: 132 ± 3 kJ/mol
Reaction energy: +53 ± 3 kJ/mol

Reactant: C=C1CC(=O)C(=O)C(S)S1
Product: C=C(S)CC(=O)C(=O)C=S
Barrier: 176 ± 3 kJ/mol
Reaction energy: +75 ± 3 kJ/mol

Reactant: C=C1CC(=O)C(=O)C(S)S1
Product: O=C1CC(=S)CO/C1=C\S
Barrier: 177 ± 3 kJ/mol
Reaction energy: +19 ± 3 kJ/mol

Reactant: C=C1CC(=O)C(=O)C(S)S1
Product: C=C1CC(=O)[C@]2(O)S[C@H]2S1
Barrier: 191 ± 3 kJ/mol
Reaction energy: +113 ± 3 kJ/mol

Reactant: C=C1CC(=O)C(=O)C(S)S1
Product: C=C1COC(=C=O)C(S)S1
Barrier: 233 ± 3 kJ/mol
Reaction energy: +126 ± 3 kJ/mol

Reactant: C=C1CC(=O)C(=O)C(S)S1
Product: O=C1C[C@H]2CS[C@@H](S2)C1=O
Barrier: 339 ± 3 kJ/mol
Reaction energy: +207 ± 3 kJ/mol